Calculated barriers (electronic energies, gas phase; relative to separate molecules; closed-shell steps only)

O=C1O[C@H]2CS[C@@H]12

| product | barrier (kcal/mol) |
|---|---|
| O=C=CSCC=O | 43 ± 1 |
| C1=CSC1.O=C=O | 45 ± 1 |
| O=C1O[C@H]1[C@H]1CS1 | 46 ± 1 |
| C=COC(=O)C=S | 57 ± 2 |
| O=C1CSC1.[C-]#[O+] | 64 ± 1 |
| O=C(O)C1C=CS1 | 92 ± 2 |

CO[SiH2]C/C=C(\C)C1CC1

| product | barrier (kcal/mol) |
|---|---|
| C=CC/C(C)=C/C[SiH2]OC | 63 ± 2 |
| C=CC(=C)C1CC1.CO[SiH3] | 64 ± 1 |
| C=C(C)/C(C)=C/C[SiH2]OC | 72 ± 2 |
| C[OH+][SiH-]C/C=C(\C)C1CC1 | 80 ± 1 |
| C/C(=C\C[SiH3])C1CC1.C=O | 81 ± 1 |
| CC/C=C(C)/C=C\[SiH2]OC | 86 ± 1 |

C#CCC(=C)C1CN1

| product | barrier (kcal/mol) |
|---|---|
| C#CC/C(C)=C/C=N | 62 ± 2 |
| C#CC/C(C)=C/N=C | 69 ± 1 |
| C#CC[C@@]1(C)[C@H]2N[C@H]21 | 81 ± 2 |

FC1=N[C@H]2C[C@@H]12.NC/C(N)=C/O

| product | barrier (kcal/mol) |
|---|---|
| NC[C@](N)(C=O)[C@]1(F)N[C@H]2C[C@H]21 | 14 ± 1 |
| N=C(CN)[C@H](O)N1[C@@H](F)[C@@H]2C[C@@H]21 | 42 ± 1 |
| NC/C(N)=C/O/C(F)=N\C1CC1 | 72 ± 2 |

CCC(C)(C)SC(C)(C)C

| product | barrier (kcal/mol) |
|---|---|
| C=C(C)CC.CC(C)(C)S | 63 ± 1 |
| C=C(C)C.CCC(C)(C)S | 65 ± 1 |
| CCC(C)(C)SCC(C)C | 88 ± 1 |

CCC1=C(O)CC1([SiH3])Br

| product | barrier (kcal/mol) |
|---|---|
| C=C(O)/C(CC)=C(\[SiH3])Br | 29 ± 1 |
| Br.CCC1=C(O)C=C1[SiH3] | 50 ± 1 |
| C.C=C1C(=O)CC1([SiH3])Br | 74 ± 1 |
| CCC(=C=O)C(C)([SiH3])Br | 76 ± 1 |

N[C@]1(S)C[C@@H](CS)C=N1

| product | barrier (kcal/mol) |
|---|---|
| [NH3+][C@]1([S-])C[C@@H](CS)C=N1 | 33 ± 1 |
| N[C@]1(S)C[C@H]2CS[C@H]2N1 | 39 ± 1 |
| N[C@]12C[C@@H](CS)CN1S2 | 66 ± 2 |
| CC(/C=N\C(N)=S)CS | 69 ± 1 |

C=CN(S)C=C

| product | barrier (kcal/mol) |
|---|---|
| C#C.C/C=N/S | 70 ± 1 |
| C#C.C/C=N\S | 76 ± 1 |